[3,3] sigmatropic shift: 12 computed examples (gas phase, no zero-point energy; closed-shell steps only; machine-learned potential)

barrier, reaction energy in kcal/mol
C=NCNC#CC | C=NCC(C)=C=N | 22.9 ± 0.5 | -15.6 ± 0.5
CC1=CC(=O)C1(Cl)N=O | CC1(C=C=O)ON=C1Cl | 27.2 ± 0.6 | -4.4 ± 0.6
C=C1PN(C#N)C1=C=S | C=C1C#CSN=C=NP1 | 30.3 ± 0.7 | +7.3 ± 0.6
O/C=C\CN(Br)/C(S)=C/O | C=C[C@H](O)[C@H](O)/C(S)=N\Br | 35.6 ± 0.7 | -5.4 ± 0.7
C=CCC(C)(C)N=O | C=CCON=C(C)C | 40.8 ± 0.6 | -7.6 ± 0.6
C=C=C(SC=O)C(N)CC | CCC(N)C#CCOC=S | 45.5 ± 0.7 | +13.2 ± 0.7
B/C=C(/O/C(C)=C\C)C(=C)F | BC=C=C(F)CC(C)C(C)=O | 45.5 ± 0.8 | +0.4 ± 0.8
C=CCC(C)(C#N)C(=O)O | C=CCN=C=C(C)C(=O)O | 45.9 ± 0.7 | +23.4 ± 0.7
O=CCOC(F)=S | C=COSC(=O)F | 48.2 ± 0.5 | +8.3 ± 0.5
C=CCC(C)(C#N)C(=O)O | C=CCO/C(O)=C(/C)C#N | 51.1 ± 0.7 | +28.4 ± 0.7
C=C(O)C(=C=O)OC=O | O=C=C=C(O)COC=O | 61.8 ± 0.4 | -1.1 ± 0.4
C=C(S)COC(=N)O | C=C(S)CNC(=O)O | 69.2 ± 0.7 | -25.1 ± 0.6